Calculated reactions, lowest barriers found (gas phase, no zero-point energy; products apart; closed-shell steps only)

CCO[C@]1(C)C[C@@H](C)[Si@@H]1O

| product | barrier (kJ/mol) | reaction energy (kJ/mol) |
|---|---|---|
| C=C1C[C@@H](C)[Si@@H]1O.CCO | 249 ± 3 | +71 ± 3 |
| CCCC(C)(OCC)[SiH]=O | 255 ± 3 | +76 ± 3 |
| C=CCC(C)(OCC)[SiH2]O | 276 ± 3 | +40 ± 3 |

CCCCC(Cl)Br

| product | barrier (kJ/mol) | reaction energy (kJ/mol) |
|---|---|---|
| Br.CCC/C=C/Cl | 228 ± 2 | +78 ± 2 |
| CCC/C=C\Br.Cl | 251 ± 2 | +70 ± 2 |
| CCCC(Br)CCl | 339 ± 2 | -9 ± 2 |

CCCC(Cl)C(C)(C)CC

| product | barrier (kJ/mol) | reaction energy (kJ/mol) |
|---|---|---|
| CCC[C@H](C)[C@](C)(Cl)CC | 254 ± 3 | -3 ± 3 |
| C=C.CCC(C)(C)C(C)Cl | 409 ± 9 | +110 ± 3 |
| C=C(C)CC.CCCCCl | 455 ± 3 | +99 ± 3 |

CC1CC=C(Cl)C1

| product | barrier (kJ/mol) | reaction energy (kJ/mol) |
|---|---|---|
| Cl[C@@]12CC[C@@H](C1)C2 | 317 ± 9 | +39 ± 2 |
| C=C(Cl)[C@H]1C[C@@H]1C | 321 ± 9 | +95 ± 2 |
| Cl[C@H]1C[C@@H]2C[C@H]1C2 | 336 ± 9 | +47 ± 2 |